Calculated reactions, lowest barriers found (gas phase, no zero-point energy; relative to the pair in contact; products in contact; ±0.3 kcal/mol)

{
 "reactant": "C=CCC1CO1.[OH-]",
 "reactions_kcal_mol": [
  {
   "product": "C=C/C=C/C[O-].O",
   "reaction_energy": -17.5,
   "barrier": 8.0
  },
  {
   "product": "C=CC[C-]1CO1.O",
   "reaction_energy": 9.5,
   "barrier": 9.9,
   "type": "hydrogen transfer between molecules"
  },
  {
   "product": "O.[CH-]=CCC1CO1",
   "reaction_energy": 11.4,
   "barrier": 12.5,
   "type": "hydrogen transfer between molecules"
  },
  {
   "product": "OC[CH-]CC1CO1",
   "reaction_energy": 11.9,
   "barrier": 16.2,
   "type": "addition"
  },
  {
   "product": "C=CCCOC[O-]",
   "reaction_energy": -25.2,
   "barrier": 58.0
  }
 ]
}